Calculated barriers (gas phase, no zero-point energy; relative to the pair in contact; from a machine-learned potential, ±0.7 kcal/mol)

O=C1C=CC(=O)[NH:1]1.[O-]N=[O:2] → O=C1C=CC([O-])=[N:1]1.O=N[OH:2] (hydrogen transfer between molecules): broken N1–H3; formed H3–O2; barrier 2.7 kcal/mol

O=C1C=[CH:2][C:1](=O)N1.[O-][N:4]=[O:3] → O=C(/C=[CH:2]\[N:4]=O)N[C:1](=O)[O-:3] (two become one): broken C1–C2, O3–N4; formed C1–O3, C2–N4; barrier 63.3 kcal/mol

O=C1C=[CH:2][C:1](=O)N1.O=[N+:3]=O → O=C(/C=[CH:2]\[N+:3](=O)[O-])N[C:1]#[O+] (two become one): broken C1–C2; formed C2–N3; barrier 37.4 kcal/mol